Computed reactions, easiest found (gas phase, electronic energies; reactants and products apart; closed-shell steps only; machine-learned potential)

From COc1ccc(CC(C#N)C(=O)O)cc1

| product | barrier (kcal/mol) | reaction energy (kcal/mol) | kind |
|---|---|---|---|
| COC1=CC[C@]2(C=C1)C[C@@H](C#N)C(=O)O2 | 66 ± 1 | 24 ± 1 |  |
| COc1ccc(CCC#N)cc1.O=C=O | 76 ± 1 | -9 ± 1 | loss of carbon dioxide |

* * *

From CC(C)S/C(Cl)=C/CF

| product | barrier (kcal/mol) | reaction energy (kcal/mol) | kind |
|---|---|---|---|
| C=CC.FCCC(=S)Cl | 46 ± 1 | 20 ± 1 | loss of propene |

* * *

From CC1CCB(N)C1

| product | barrier (kcal/mol) | reaction energy (kcal/mol) | kind |
|---|---|---|---|
| C=C(C)CCBN | 65 ± 1 | 22 ± 1 |  |
| CCC(C)CB=N | 76 ± 1 | 23 ± 1 |  |
| CC(C)CCB=N | 77 ± 1 | 24 ± 1 |  |
| CCC(C)C=BN | 81 ± 1 | 44 ± 1 |  |
| CC(C)C/C=B/N | 82 ± 1 | 46 ± 1 |  |
| C=CCCB(C)N | 84 ± 2 | 15 ± 1 |  |
| C/C=C\B(N)CC | 110 ± 1 | 15 ± 1 |  |

* * *

From C=C(C)[C@]12O[C@H]1[C@H]2N

| product | barrier (kcal/mol) | reaction energy (kcal/mol) | kind |
|---|---|---|---|
| C=C(C)/C(C=O)=C\N | 17 ± 1 | -63 ± 1 |  |
| C=C(C)C(=O)/C=C/N | 19 ± 1 | -64 ± 1 |  |
| C=C(C)C1(C=N)[CH-][OH+]1 | 39 ± 1 | 30 ± 1 |  |

* * *

From C#CCCC(CC=C)C(=O)O

| product | barrier (kcal/mol) | reaction energy (kcal/mol) | kind |
|---|---|---|---|
| C[C@H]1C=C=CC[C@H](C(=O)O)C1 | 49 ± 1 | -8 ± 1 |  |
| C#CCC[C@H]1C[C@H](C)OC1=O | 56 ± 1 | -12 ± 1 |  |
| C#CCC/C=C(/O)OCC=C | 62 ± 1 | 39 ± 1 | [3,3] sigmatropic shift |
| C#CCCC(=C)C(=O)O.C=C | 69 ± 1 | 23 ± 1 | loss of ethylene |
| C#CCCC(=C=O)CC=C.O | 82 ± 1 | 39 ± 1 | loss of water |

* * *

From COC(=O)C(CS)C(=O)O

| product | barrier (kcal/mol) | reaction energy (kcal/mol) | kind |
|---|---|---|---|
| CO/C(O)=C\CS.O=C=O | 31 ± 1 | 21 ± 1 | loss of carbon dioxide |
| CO/C(O)=C/CS.O=C=O | 37 ± 1 | 19 ± 1 | loss of carbon dioxide |
| CO[C@]1(O)OC(=O)[C@H]1CS | 44 ± 1 | 25 ± 1 |  |
| CO[C@]1(O)SC[C@@H]1C(=O)O | 48 ± 1 | 20 ± 1 |  |
| CO.O=C=CCS.O=C=O | 49 ± 1 | 36 ± 1 |  |
| CO/C(O)=C(\CS)C(=O)O | 65 ± 1 | 8 ± 1 | [1,3] hydrogen shift |
| COC(=O)C(CS)=C(O)O | 67 ± 1 | 7 ± 1 | [1,3] hydrogen shift |
| C=S.COC(=O)CC(=O)O | 88 ± 1 | 26 ± 1 |  |

* * *

From C=C(S)O/C(C)=C(/C)P

| product | barrier (kcal/mol) | reaction energy (kcal/mol) | kind |
|---|---|---|---|
| C=C=S.CC(=O)C(C)P | 28 ± 1 | 5 ± 1 |  |
| CC(=P)[C@]1(C)O[C@@]1(C)S | 41 ± 1 | 0 ± 1 |  |
| CC(=S)O/C(C)=C(/C)P | 47 ± 1 | -15 ± 1 | [1,3] hydrogen shift |
| CC1=C(C)PCC(S)O1 | 52 ± 1 | -23 ± 1 |  |
| C=C=C(C)P.CC(=O)S | 54 ± 1 | 10 ± 1 |  |
| C#CS.CC(=O)C(C)P | 58 ± 1 | 21 ± 1 |  |
| C/C(P)=C(\C)CC(=O)S | 60 ± 1 | -24 ± 1 | [1,3] shift of a group |

* * *

From C=C(N)N=C=O.C=C=C(C)OC

| product | barrier (kcal/mol) | reaction energy (kcal/mol) | kind |
|---|---|---|---|
| CO/C(C)=C1\CC(=O)N=C(N)C1 | 25 ± 1 | -54 ± 1 | [4+2] cycloaddition |
| COC(C)=C=CC(=O)/N=C(\C)N | 38 ± 1 | -27 ± 1 | addition |
| C=C=C(CC(=O)/N=C(\C)N)OC | 52 ± 1 | -23 ± 1 | addition |

* * *

From CCC(=O)CC.COCCN=S

| product | barrier (kcal/mol) | reaction energy (kcal/mol) | kind |
|---|---|---|---|
| C/C=C(/CC)OSNCCOC | 20 ± 2 | -14 ± 2 | addition |

* * *

From CC(=O)NC(CCF)C(=O)O

| product | barrier (kcal/mol) | reaction energy (kcal/mol) | kind |
|---|---|---|---|
| C=CC(NC(C)=O)C(=O)O.F | 66 ± 1 | 17 ± 1 | loss of hydrogen fluoride |
| C=C=O.NC(CCF)C(=O)O | 80 ± 1 | 43 ± 1 | loss of ketene |
| C.O=C=NC(CCF)C(=O)O | 91 ± 1 | 19 ± 1 | loss of methane |

* * *

From CC(CS)OCCBr

| product | barrier (kcal/mol) | reaction energy (kcal/mol) | kind |
|---|---|---|---|
| C[C@H](Br)O[C@H](C)CS | 60 ± 1 | -7 ± 1 |  |
| C/C=C/S.OCCBr | 66 ± 1 | 15 ± 1 |  |
| C=CCS.OCCBr | 68 ± 1 | 17 ± 1 |  |
| C=CBr.CC(O)CS | 72 ± 1 | 15 ± 1 |  |
| C=C(C)OCCBr.S | 77 ± 1 | 14 ± 1 | loss of hydrogen sulfide |
| CCC(S)OCCBr | 90 ± 1 | -1 ± 1 |  |

* * *

From Br[C@H]1S[C@H]2C[C@@H]12.O=C=C1N=N1

| product | barrier (kcal/mol) | reaction energy (kcal/mol) | kind |
|---|---|---|---|
| O=C1C2=NN2[C@H]2C[C@@H]1S[C@@H]2Br | 32 ± 2 | -65 ± 1 |  |
| O=C(C1=NN1)[C@@]12C[C@@H]1S[C@@H]2Br | 48 ± 1 | -36 ± 1 | addition |
| O=CC1=NN1[C@]12C[C@H]1[C@@H](Br)S2 | 51 ± 1 | -24 ± 1 | addition |
| O=CC1=NN1[C@@]12C[C@@H]1S[C@@H]2Br | 52 ± 1 | -25 ± 1 | addition |